Calculated relative energies of isomers, kcal/mol (gas phase, electronic energies; best shapes found; ±0.5 kcal/mol)

isomer,energy
N#CC[O-],0
N#C[CH-]O,17
N=C=C[O-],24
[NH-]C#CO,48
C#C[N-]O,67

isomer,energy
N#C[CH-][SiH3],0
N#CC[SiH2-],4
C#C[N-][SiH3],20
[NH-]C#C[SiH3],24
N=[C-]C=[SiH2],34
[SiH3]C1[C-]=N1,53